Calculated reactions and barriers (gas phase, electronic energies; products apart)

C#CC([CH:1]=[NH:2])/[C:3](O)=C\[CH3:4]>>C#C[C@@H]1[C@@H:1]([NH2:2])[C@@:3]1(O)C=[CH2:4]
broken C4–H5; formed C1–C3, N2–H5
barrier 42.5 ± 0.6 kcal/mol, energy change 11.1 ± 0.6 kcal/mol

C/C=[C:3](\[CH:2](C#[CH:1])C=N)[OH:4]>>CC=[C:3]=[O:4].N=C[CH:2]=C=[CH2:1]
broken C2–C3, O4–H5; formed C1–H5
barrier 49.7 ± 0.7 kcal/mol, energy change 11.7 ± 0.6 kcal/mol

C/C=C(/O)C(C=[NH:3])[C:2]#[CH:1]>>C/C=C(/O)C1C=[N:3][C:2]1=[CH2:1]
broken N3–H4; formed C1–H4, C2–N3
barrier 91.1 ± 0.8 kcal/mol, energy change -5.6 ± 0.6 kcal/mol

* * *

C[C:1](C)([OH:2])[OH:3]>>C[C:1](C)=[O:3].[OH2:2]
broken C1–O2, O3–H4; formed O2–H4
barrier 46.0 ± 0.2 kcal/mol, energy change 8.4 ± 0.2 kcal/mol

C[C:1](O)([OH:2])[CH3:3]>>C[C:1](O)=[CH2:3].[OH2:2]
broken C1–O2, C3–H4; formed O2–H4
barrier 69.4 ± 0.2 kcal/mol, energy change 19.4 ± 0.2 kcal/mol

C[C:1](O)([OH:2])[CH3:3]>>C[C:1](O)=[O:2].[CH4:3]
broken C1–C3, O2–H4; formed C3–H4
barrier 80.4 ± 0.3 kcal/mol, energy change -3.3 ± 0.2 kcal/mol

C[C:1](O)([OH:2])[CH3:3]>>C[CH:1](O)[CH2:3][OH:2]
broken C1–O2, C3–H4; formed C1–H4, O2–C3
barrier 106.2 ± 0.3 kcal/mol, energy change 11.8 ± 0.2 kcal/mol

O[C:1]([OH:2])([CH3:3])[CH3:4]>>O[C:1](=[O:2])[CH2:3][CH3:4].[H:5][H:6]
broken C1–C4, O2–H5, C3–H6; formed C3–C4, H5–H6
barrier 110.8 ± 0.2 kcal/mol, energy change 12.6 ± 0.2 kcal/mol

* * *

CC(C)(C)[C:1](CCO)([OH:2])[OH:3]>>CC(C)(C)[C:1](CCO)=[O:2].[OH2:3]
broken C1–O3, O2–H4; formed O3–H4
barrier 48.4 ± 0.4 kcal/mol, energy change 7.4 ± 0.4 kcal/mol

CC(C)(C)[C:1](O)([OH:2])[CH2:3]CO>>CC(C)(C)/[C:1](O)=[CH:3]/CO.[OH2:2]
broken C1–O2, C3–H4; formed O2–H4
barrier 70.5 ± 0.4 kcal/mol, energy change 16.9 ± 0.4 kcal/mol

CC(C)(C)C(O)(O)[CH2:1][CH2:2][OH:3]>>CC(C)(C)C(O)(O)[CH:1]=[CH2:2].[OH2:3]
broken C1–H4, C2–O3; formed O3–H4
barrier 75.5 ± 0.4 kcal/mol, energy change 15.1 ± 0.4 kcal/mol

C[C:3](C)(C)[C:1](O)(CCO)[OH:2]>>C[CH:3](C)C.OCC[C:1](O)=[O:2]
broken C1–C3, O2–H4; formed C3–H4
barrier 85.2 ± 0.4 kcal/mol, energy change -1.2 ± 0.4 kcal/mol